Computed reactions, easiest found (gas phase, no zero-point energy; reactants and products apart; closed-shell steps only; machine-learned potential)

reaction, barrier, reaction energy (eV)
C=C=C=C(CN)[SiH2]C>>C[SiH2][C-]1C#CC[NH2+]C1  2.68 ± 0.03  2.46 ± 0.03
C=C=C=C(CN)[SiH2]C>>CC#C/C(=C/N)[SiH2]C  2.70 ± 0.02  -0.78 ± 0.02
N[SiH2]C(F)C1=CC1>>N[SiH2]C1C/C1=C\F  1.43 ± 0.02  -0.85 ± 0.02
N[SiH2]C(F)C1=CC1>>C#CC=C.N[SiH2]F  1.46 ± 0.02  -2.13 ± 0.02
N[SiH2]C(F)C1=CC1>>N[SiH2]C1C/C1=C/F  1.55 ± 0.02  -0.87 ± 0.02
N[SiH2]C(F)C1=CC1>>FC=C1CC1.N=[SiH2]  1.98 ± 0.02  1.53 ± 0.02
N[SiH2]C(F)C1=CC1>>FC=C1C=C1.N[SiH3]  2.56 ± 0.02  1.59 ± 0.02
N[SiH2]C(F)C1=CC1>>N[SiH2]C=C=CCF  2.60 ± 0.02  -1.17 ± 0.02
C=NC1(N=O)CCO1>>C#N.O/N=C1\CCO1  1.62 ± 0.03  -0.51 ± 0.02
C=NC1(N=O)CCO1>>C=N/C(CC=O)=N/O  1.98 ± 0.09  -1.39 ± 0.02
C=NC1(N=O)CCO1>>C=NC1=CCO1.N=O  2.22 ± 0.09  1.41 ± 0.09
C=NC1(N=O)CCO1>>C=NC(CC[O-])=[N+]=O  2.29 ± 0.09  1.58 ± 0.09
C=NC1(N=O)CCO1>>C/N=C(\CC=O)N=O  2.77 ± 0.09  -0.62 ± 0.02
CB(P)OC=S.NC(F)(Cl)CO>>C.NC(F)(Cl)COB(P)OC=S  1.37 ± 0.04  -1.24 ± 0.04
CB(P)OC=S.NC(F)(Cl)CO>>CB(P)OCSOCC(N)(F)Cl  2.61 ± 0.04  -0.08 ± 0.04
C[C@H](N)[C@@](C)(N)N(C)C>>CC(=N)C(C)N.CNC  2.00 ± 0.03  0.48 ± 0.03
C[C@H](N)[C@@](C)(N)N(C)C>>C=C(C(C)N)N(C)C.N  2.90 ± 0.03  0.50 ± 0.03
CN([C]C1=CC1)C(F)[SiH3]>>CN1C(=C2CC2)[SiH2]C1F  1.37 ± 0.03  -2.14 ± 0.03
CN([C]C1=CC1)C(F)[SiH3]>>C=[N+]([C-]=C1CC1)C(F)[SiH3]  2.10 ± 0.03  0.31 ± 0.03
CN([C]C1=CC1)C(F)[SiH3]>>CN([C]C1=CC1)C=[SiH2].F  3.08 ± 0.03  1.30 ± 0.03
CNC(=C=O)C(=S)OCO>>C=O.CNC(=C=O)C(=O)S  1.09 ± 0.03  0.75 ± 0.03
CNC(=C=O)C(=S)OCO>>C=O.CNC1C(=O)OC1=S  2.15 ± 0.03  0.75 ± 0.03
CNC(=C=O)C(=S)OCO>>C=N.OC#CC(=S)OCO  3.19 ± 0.03  2.42 ± 0.03
COCC(C)C(=O)OC>>C=C(C)C(=O)OC.CO  2.72 ± 0.02  0.63 ± 0.02
COCC(C)C(=O)OC>>COC/C(C)=C(\O)OC  3.34 ± 0.02  1.06 ± 0.02
COCC(C)C(=O)OC>>CO.COCC(C)=C=O  3.51 ± 0.02  1.82 ± 0.02
COCC(C)C(=O)OC>>C.CC1COCOC1=O  4.01 ± 0.02  0.00 ± 0.02
COCC(C)C(=O)OC>>C.C=CC(=O)OC.C=O  4.24 ± 0.02  1.33 ± 0.02
COCC(C)C(=O)OC>>CC1CCOC1=O.CO  4.62 ± 0.02  -0.05 ± 0.02
CN1CCC1=S.COC#CC#N>>COC(=C=C=N)CN1CCC1=S  3.37 ± 0.04  -0.74 ± 0.04
CCC1=CCC(=O)C1=O>>CCC(=C=O)/C=C\C=O  3.09 ± 0.09  1.02 ± 0.02
CCC1=CCC(=O)C1=O>>CCC1=CC=C(O)C1=O  3.43 ± 0.02  0.38 ± 0.02
CCC1=CCC(=O)C1=O>>O=C1CCC2(CC2)C1=O  3.50 ± 0.09  0.48 ± 0.02
CCC1=CCC(=O)C1=O>>CCC1=C(O)C(=O)C=C1  4.17 ± 0.02  0.38 ± 0.02
CC1(C#N)CN(O)CO1>>CC12CN(CO1)OC2=N  2.95 ± 0.03  -0.08 ± 0.03
CC1(C#N)CN(O)CO1>>C=C(C#N)CN(O)CO  2.96 ± 0.03  0.38 ± 0.03
CC1(C#N)CN(O)CO1>>CC(=C=N)CN(O)C=O  3.31 ± 0.03  0.46 ± 0.03
CC1(C#N)CN(O)CO1>>C[C@]12[C]N[C@H](O1)N(O)C2  3.53 ± 0.03  1.59 ± 0.03
CC1(C#N)CN(O)CO1>>CC(C)(C#N)OCN=O  4.62 ± 0.03  0.78 ± 0.03
CC1(C#N)CN(O)CO1>>COC(C)(C#N)CN=O  4.69 ± 0.03  0.99 ± 0.03
CC#C/C=C/C(O)Br>>Br.CC#C/C=C/C=O  0.97 ± 0.03  0.38 ± 0.03
CC#C/C=C/C(O)Br>>Br.CC#CC=C=CO  2.04 ± 0.02  1.55 ± 0.03
CC#C/C=C/C(O)Br>>CC#CCC(Br)C=O  2.29 ± 0.03  -0.21 ± 0.02
CC#C/C=C/C(O)Br>>C=C=C=CCC(O)Br  3.26 ± 0.02  0.47 ± 0.02
CC#C/C=C/C(O)Br>>CC#CC=C=CBr.O  3.61 ± 0.02  1.31 ± 0.02